Calculated reaction path (gas phase, electronic energies; from a machine-learned potential, ±3 kJ/mol)

COCC1C[NH+]1C(C)=O → COCC1COC(C)=[NH+]1 ([1,3] shift of a group)

21
reactant, positions in Å
C -1.436 -0.468 -0.131
N -0.591 0.203 0.921
C -0.014 -0.266 -0.396
C 0.427 0.822 -1.351
O 0.247 0.371 -2.656
C 1.378 -0.316 -3.186
H -2.155 0.197 -0.587
H -1.776 -1.441 0.190
H -0.715 1.204 1.016
H 0.630 -1.121 -0.238
H 1.463 1.110 -1.150
H -0.209 1.702 -1.216
H 1.625 -1.201 -2.595
H 2.241 0.349 -3.227
H 1.107 -0.624 -4.189
C -0.157 0.294 3.375
C -0.262 -0.567 2.169
O -0.127 -1.737 2.052
H 0.108 -0.322 4.227
H -1.111 0.788 3.558
H 0.602 1.062 3.221

21
transition state, 135 kJ/mol above the reactant
C -1.481 -0.861 -0.252
N -0.338 0.356 0.978
C -0.169 -0.253 -0.354
C -0.024 0.843 -1.418
O 0.065 0.264 -2.677
C 1.403 -0.033 -3.072
H -2.339 -0.199 -0.296
H -1.646 -1.917 -0.098
H -0.279 1.364 1.056
H 0.652 -0.963 -0.366
H 0.858 1.442 -1.167
H -0.905 1.488 -1.397
H 1.877 -0.738 -2.386
H 1.994 0.881 -3.124
H 1.340 -0.485 -4.056
C 0.220 0.124 3.363
C -0.325 -0.474 2.106
O -0.722 -1.608 1.970
H -0.072 -0.494 4.203
H -0.143 1.141 3.499
H 1.306 0.157 3.295

21
product, -130 kJ/mol relative to the reactant
C -0.791 -1.233 0.089
N 0.656 0.180 1.181
C 0.438 -0.355 -0.171
C 0.142 0.765 -1.169
O -0.228 0.193 -2.387
C 0.858 0.031 -3.295
H -1.589 -1.064 -0.624
H -0.569 -2.292 0.179
H 1.433 0.762 1.455
H 1.297 -0.942 -0.484
H 1.007 1.428 -1.269
H -0.701 1.355 -0.801
H 1.650 -0.591 -2.871
H 1.268 1.003 -3.572
H 0.456 -0.458 -4.174
C -0.555 0.442 3.333
C -0.363 -0.053 1.957
O -1.270 -0.797 1.412
H -0.654 -0.410 4.002
H -1.484 1.007 3.369
H 0.273 1.068 3.646

Bond lengths, start to saddle to product (Å; atoms in order): C1–N2 1.51, 2.07, 2.30; C1–O18 2.84, 2.46, 1.47